Computed activation energies (electronic energies, gas phase; ±0.5 kcal/mol)

{
 "reactant": "CN(C)C(O)(C#N)CC=O",
 "reactions_kcal_mol": [
  {
   "product": "C#N.CN(C)C(=O)CC=O",
   "barrier": 33.0,
   "type": "loss of hydrogen cyanide"
  },
  {
   "product": "CN(C)/C(C#N)=C\\C=O.O",
   "barrier": 54.2,
   "type": "loss of water"
  },
  {
   "product": "CN(C)[C@]1(C#N)C[C@@H](O)O1",
   "barrier": 54.5
  }
 ]
}

* * *

{
 "reactant": "N#CC(O)(F)CO",
 "reactions_kcal_mol": [
  {
   "product": "F.N#CC(=O)CO",
   "barrier": 50.4,
   "type": "loss of hydrogen fluoride"
  },
  {
   "product": "O=C(F)CO.[C-]#[NH+]",
   "barrier": 58.6
  },
  {
   "product": "F.N#CC1(O)CO1",
   "barrier": 60.7,
   "type": "loss of hydrogen fluoride"
  },
  {
   "product": "C=O.N=C=C(O)F",
   "barrier": 63.6,
   "type": "loss of formaldehyde"
  },
  {
   "product": "N=C1OCC1(O)F",
   "barrier": 81.8
  }
 ]
}